Calculated relative energies of isomers, kcal/mol (gas phase, no zero-point energy; best shapes found; ±0.6 kcal/mol)

| isomer | energy |
|---|---|
| O=C1C=CC(C[SiH3])O1 | 0.0 |
| O=C(O)/C=C\C=C\[SiH3] | 6.7 |
| O=C1C=CCC([SiH3])O1 | 7.5 |
| O=C(O)C/C=C/C=[SiH2] | 25.5 |
| OC1=CC=CC([SiH3])O1 | 25.6 |
| O[C@]12O[C@H]1C=C[C@@H]2[SiH3] | 34.4 |
| OC1=C[C@H]2[C@H]([SiH3])[C@H]2O1 | 35.4 |
| O=C=C/C=C\C(O)[SiH3] | 39.1 |